Easiest computed reactions found for BrCC1CO1, by partner (gas phase, electronic energies; relative to the pair in contact; products in contact; from a machine-learned potential, ±0.5 kcal/mol)

- methoxide → Br[CH-]C1CO1.CO (barrier 3.2 kcal/mol, reaction energy 0.8 kcal/mol)
- hydroxide → Br[CH-]C1CO1.O (barrier 4.0 kcal/mol, reaction energy -1.2 kcal/mol)
- fluoride → C=C1CO1.F.[Br-] (barrier 6.0 kcal/mol, reaction energy -19.4 kcal/mol)
- chloride → ClCC1CO1.[Br-] (barrier 11.9 kcal/mol, reaction energy -10.0 kcal/mol)
- acetate → CC(=O)OCC1CO1.[Br-] (barrier 14.3 kcal/mol, reaction energy -14.2 kcal/mol)